[3+2] cycloaddition, calculated reaction energy (electronic energies, gas phase; relative to separate molecules)

reaction energy in kcal/mol
- C=[O+][O-].FC(F)(F)c1ccc(C2CN2)cc1 → FC(F)(F)C1=C[C@H]2COO[C@@]2([C@@H]2CN2)C=C1: -33.8 ± 1.1
- C#[N+][O-].N#CC1CN1 → c1noc(C2CN2)n1: -56.2 ± 0.6
- C=[O+][O-].FC(F)(F)c1ccc(C2CN2)cc1 → FC(F)(F)C1=C[C@H]2OOC[C@@]2([C@H]2CN2)C=C1: -30.3 ± 1.1
- C#CCC1CN1.C=[N+](C)[O-] → CN1CC=C(CC2CN2)O1: -47.4 ± 0.7
- C=[N+]=[N-].CC(=O)OC1CN1 → C[C@]1(O[C@@H]2CN2)N=NCO1: -9.8 ± 0.7
- C=[N+]=[N-].O=C(O)C1CN1 → O[C@]1([C@H]2CN2)N=NCO1: -9.0 ± 0.6